Calculated reaction energies (gas phase, no zero-point energy; reactants and products apart; closed-shell steps only; from a machine-learned potential, ±0.6 kcal/mol)

{
 "reactant": "C=C1CCC(CC)SC1",
 "reactions_kcal_mol": [
  {
   "product": "C=C(C)CCC(=S)CC",
   "reaction_energy": 14
  },
  {
   "product": "C=C(C=S)CCCCC",
   "reaction_energy": 15
  },
  {
   "product": "C=C(CS)C/C=C/CC",
   "reaction_energy": 20
  }
 ]
}
{
 "reactant": "C=P.COC(=O)/C=C/C#N",
 "reactions_kcal_mol": [
  {
   "product": "COC1=CC(C#N)CPO1",
   "reaction_energy": -28,
   "type": "[4+2] cycloaddition"
  },
  {
   "product": "COC1=CC(C#N)PCO1",
   "reaction_energy": -9,
   "type": "[4+2] cycloaddition"
  },
  {
   "product": "COC(=O)C1C=C=NCP1",
   "reaction_energy": 6,
   "type": "[4+2] cycloaddition"
  },
  {
   "product": "COC(=O)C1C=C=NPC1",
   "reaction_energy": -3,
   "type": "[4+2] cycloaddition"
  },
  {
   "product": "COC(=O)C=C=C=NPC",
   "reaction_energy": 3,
   "type": "addition"
  },
  {
   "product": "COC(=C=CC#N)OPC",
   "reaction_energy": 10,
   "type": "addition"
  },
  {
   "product": "COC(=O)C=C=C=NCP",
   "reaction_energy": 20,
   "type": "addition"
  },
  {
   "product": "C=PC(C=C=N)C(=O)OC",
   "reaction_energy": -1,
   "type": "addition"
  }
 ]
}
{
 "reactant": "CB1NCCC1(C)O",
 "reactions_kcal_mol": [
  {
   "product": "CB1NCC=C1C.O",
   "reaction_energy": 5,
   "type": "loss of water"
  },
  {
   "product": "C=C1CCNB1C.O",
   "reaction_energy": 10,
   "type": "loss of water"
  },
  {
   "product": "C.CC12CCNB1O2",
   "reaction_energy": 49,
   "type": "loss of methane"
  },
  {
   "product": "CCNB(C)C(C)=O",
   "reaction_energy": 5
  },
  {
   "product": "C.CB1NCCC1=O",
   "reaction_energy": 9,
   "type": "loss of methane"
  },
  {
   "product": "CB=NCCC(C)O",
   "reaction_energy": 19
  },
  {
   "product": "CC1=CC[NH2+][B-]1(C)O",
   "reaction_energy": -6
  },
  {
   "product": "C=CC(C)(O)B(C)N",
   "reaction_energy": 8
  },
  {
   "product": "C=NB(C)C(C)(C)O",
   "reaction_energy": 24
  }
 ]
}
{
 "reactant": "FCC1C[SiH2]1.O=C=C1OC1=S",
 "reactions_kcal_mol": [
  {
   "product": "O=C=CC(=O)S[Si@@H]1C[C@H]1CF",
   "reaction_energy": -102
  }
 ]
}